Addition: 25 computed examples (electronic energies, gas phase; relative to separate molecules; closed-shell steps only)

(reaction energy; kcal/mol)
C=CC#N.NO → CC(C#N)NO: -20.6 ± 0.4
C#[N+][O-].N#C/C=C/CCO → N#C/C=C/CCO/C=N\O: -26.9 ± 0.7
C=P.CC/C=C\C#N → C=PC(C#N)CCC: -25.6 ± 0.6
N#C/C=C\C1CO1.c1cc[nH]c1 → C(=C=N[C@H]1C=CNC1)=C[C@@H]1CO1: 44.9 ± 0.8
CP(C)/C=C/C#N.Cl → CP(C)/C=C/C(=N)Cl: -4.8 ± 0.6
C=CC#N.O → CC(O)C#N: -11.6 ± 0.3
N#C/C=C\c1ccccc1.[SiH4] → N#C/C=C\[C@@H]1C=C[C@@H]([SiH3])C=C1: 7.6 ± 0.8
C=CC=C.N#C/C=C/CO → C=CC(C)OC/C=C/C#N: -14.5 ± 0.7
Br.CO/C=C/C#N → COC(Br)CC#N: -17.2 ± 0.6
C#N.N#C/C=C/C1CCC1 → N#CC(C=N)C=C1CCC1: -4.7 ± 0.7
BC.CC(=O)/C=C\C#N → CBN=C/C=C\C(C)=O: -41.1 ± 0.6
CS.N#C/C=C/CN → CSC(CN)CC#N: -23.1 ± 0.6
CN.N#C/C=C/B(O)O → N=C(/C=C/B(O)O)CN: -5.2 ± 0.6
C=COC.CC(=O)/C=C/C#N → COCCN=C=C=CC(C)=O: 21.6 ± 0.8
CC(C)/C=C/C#N.c1ccoc1 → CC(C)C(C=C=N)c1ccoc1: 3.4 ± 0.8
C=C/C=C\OC.N#C/C=C\Cl → C=C=CC(/N=C/C=C\Cl)OC: 9.3 ± 0.8
C=CC(=C)OC.N#C/C=C/CCO → C=C(CCN=C=C=CCCO)OC: 23.3 ± 0.9
C=COC.CC(=O)/C=C/C#N → C=C(OC)C(C#N)/C=C(/C)O: -16.3 ± 0.8
O=C[SiH3].S=C1CC12CN2 → O[C@H]([SiH3])SC1=C[C@]12CN2: -7.0 ± 0.6
CC(=O)N/C=C\C#N.[SiH4] → CC(=O)NC([SiH3])C=C=N: 4.2 ± 0.6
C#N.N#C/C=C/CC(=O)O → N#C/C=C/C=C(/O)OC=N: 8.8 ± 0.7
CC(=O)/C=C\C#N.F → CC(O)(F)/C=C\C#N: -7.3 ± 0.6
C/C(C=O)=C\Cl.C/C(S)=N\CO → CC(=S)N(CO)C(O)/C(C)=C/Cl: -22.3 ± 0.8
N#C/C=C/Cl.P → N=C(P)/C=C/Cl: -7.8 ± 0.4
C#N.N#C/C=C\[SiH3] → N#CC(C=N)C=[SiH2]: 12.1 ± 0.5